[1,6] hydrogen shift: 4 computed examples (gas phase, no zero-point energy; closed-shell steps only)

(barrier, reaction energy; kcal/mol)
C#CCCC(=O)N(C)C[N+](=O)[O-]>>C#CC/C=C(\[O-])N(C)C[N+](=O)O  64.3 ± 2.2  57.4 ± 2.2
O/C=C1\CC2=NCC1C2>>[O-]/C=C1\CC2=[NH+]CC1C2  32.5 ± 0.6  3.4 ± 0.6
CN(CC(N)=O)C(=O)CB(O)O>>C/[N+](CC(=N)[O-])=C(\O)CB(O)O  57.2 ± 0.8  54.1 ± 0.9
NCC/N=C(\F)OP(Br)SS>>NCC/[NH+]=C(\F)OP(Br)S[S-]  9.8 ± 0.8  7.4 ± 0.8